Isomers by computed energy, kcal/mol (electronic energies, gas phase; best shapes found; machine-learned potential, ±0.6 kcal/mol)

| isomer | energy |
|---|---|
| CCN(N)C(=S)CO | 0.0 |
| C[C@@H](N=N)[C@H](S)CO | 14.0 |
| CC(NN)C(=S)CO | 16.0 |
| C=CC(S)(CO)NN | 18.6 |
| C[C@H]1N(N)[C@@]1(S)CO | 26.6 |
| CC(N=N)[C-]([SH2+])CO | 72.4 |
| C[C-]1N([NH3+])C1(S)CO | 87.5 |

| isomer | energy |
|---|---|
| C=C(S)C(=O)C(C)=O | 0.0 |
| CC(=O)C(=O)C(C)=S | 0.1 |
| C=C1SC(C)(O)C1=O | 2.6 |
| CC1OCC(=S)C1=O | 5.8 |
| C=C(O)C(=O)C(=C)S | 10.8 |
| CC(=O)C1(O)CC1=S | 25.1 |

| isomer | energy |
|---|---|
| O=C1C=NNC(Cl)C1 | 0.0 |
| O=C1C=NNC1CCl | 3.0 |
| [N-]=[N+]=CC(=O)CCCl | 10.0 |
| ClCCc1cnno1 | 16.1 |
| O=C(CCCl)C1N=N1 | 25.9 |
| O=C=C/N=N\CCCl | 38.3 |

| isomer | energy |
|---|---|
| B[C@H]1OCS[SiH2][C@@H]1C | 0.0 |
| [BH3-]C1(C)C=[O+]CS[SiH2]1 | 11.3 |
| B=CC(C)[SiH2]SCO | 22.1 |

| isomer | energy |
|---|---|
| O=C1CN(O)CCO1 | 0.0 |
| O=CC1OCCN1O | 21.9 |
| ON1CCO[C@H]2O[C@H]21 | 32.4 |
| C=CN(O)[C@@H]1O[C@@H]1O | 40.8 |
| CCO[C@H]1O[C@H]1N=O | 54.7 |

| isomer | energy |
|---|---|
| CC1(Br)CC(O)=CC1=N | 0.0 |
| C/C(Br)=C/C(O)C=C=N | 37.0 |
| C#CNC(C)(Br)/C=C\O | 50.9 |